Loss of hydrogen fluoride, calculated reaction energy and barrier (electronic energies, gas phase; products apart; closed-shell steps only; from a machine-learned potential)

(reaction energy, barrier; kcal/mol)
- O/C(=C(\F)S)C(F)P → F.O/C(=C/P)C(F)=S: -3.5 ± 0.6, 36.9 ± 0.6
- CC(N)(F)C(C)(C)CO → CC(=N)C(C)(C)CO.F: +14.8 ± 0.6, 40.7 ± 0.6
- C[C@H]1C(=O)[C@]1(Br)[C@H](N)F → C[C@H]1C(=O)[C@]1(Br)C=N.F: +16.9 ± 0.6, 43.1 ± 0.6
- CC(N)(F)/N=C/F → CC(=N)/N=C/F.F: +13.7 ± 0.5, 45.5 ± 0.5
- O=NC1(F)COCS1 → F.O=NC1=COCS1: +5.5 ± 0.6, 65.4 ± 0.6
- O=C(F)C1OCN=C1Cl → F.O=C=C1OCN=C1Cl: +35.4 ± 0.6, 66.0 ± 0.6
- O[C@H](F)[C@@H]1CCO1 → F.O/C=C1\CCO1: +23.6 ± 0.5, 67.4 ± 0.5
- C=CCOC(C=C)C(F)F → C=CCO/C(C=C)=C/F.F: +17.0 ± 0.7, 72.2 ± 0.7
- C=CC(OC/C=C\C(F)(F)F)C(F)F → C=C/C(=C\F)OC/C=C\C(F)(F)F.F: +15.6 ± 1.0, 72.5 ± 1.0
- CSCN1C[C@H](F)[C@H]1O → CSCN1C=CC1O.F: +21.8 ± 0.6, 75.3 ± 0.6
- C=CCOC/C=C/C(F)F → C=CCO/C=C/C=C/F.F: +12.1 ± 0.7, 78.5 ± 0.7
- CSCN1C[C@H](F)[C@H]1O → CSCN1CC=C1O.F: +17.8 ± 0.6, 81.6 ± 0.6
- C=CCOC/C=C/C(F)(F)F → C=CCO/C=C/C=C(F)F.F: +20.8 ± 0.8, 86.6 ± 0.8